Calculated start, saddle point and product (electronic energies, gas phase; ±0.5 kcal/mol)

CNC1=C(F)C[SiH2]C1 → C=N.FC1=CC[SiH2]C1

18
reactant, positions in Å
C -2.4 -0.9 -0.9
N -1.7 -0.3 0.3
C -0.4 0.0 0.2
C 0.3 0.4 -0.9
F -0.2 0.4 -2.1
C 1.8 0.8 -0.8
Si 2.2 0.5 1.0
C 0.4 0.1 1.5
H -3.4 -1.3 -0.5
H -2.5 -0.2 -1.6
H -1.8 -1.8 -1.3
H -1.9 -0.8 1.1
H 2.4 0.3 -1.5
H 1.8 1.9 -1.1
H 2.8 1.6 1.7
H 3.0 -0.7 1.1
H -0.0 0.9 2.1
H 0.3 -0.8 2.1

18
transition state, 85.2 kcal/mol above the reactant
C -2.2 -1.3 -0.5
N -2.0 0.0 -0.1
C -0.5 0.0 -0.0
C 0.2 0.9 -0.9
F -0.4 1.4 -2.0
C 1.7 1.0 -0.9
Si 2.0 0.2 0.9
C 0.2 -0.1 1.3
H -2.8 -2.0 0.1
H -2.2 -1.4 -1.6
H -0.5 -1.1 -0.5
H -2.3 0.2 0.9
H 2.1 0.4 -1.7
H 2.1 2.0 -1.0
H 2.7 1.2 1.8
H 2.8 -1.0 0.8
H -0.2 0.7 2.0
H 0.0 -1.1 1.8

18
product, 18.2 kcal/mol relative to the reactant
C -3.2 0.7 -0.1
N -2.7 0.2 1.0
C 0.2 -1.2 -0.2
C 0.5 -0.3 -1.2
F -0.2 -0.3 -2.3
C 1.6 0.7 -1.0
Si 2.1 0.4 0.7
C 1.0 -1.1 1.1
H -2.9 1.6 -0.6
H -4.1 0.1 -0.5
H -0.6 -1.9 -0.3
H -1.9 0.8 1.2
H 2.4 0.5 -1.8
H 1.2 1.7 -1.2
H 1.7 1.5 1.6
H 3.6 0.1 0.9
H 0.4 -1.0 2.0
H 1.6 -2.1 1.2

Changing bonds at start, saddle and product (Å; atoms numbered as listed): C1-H11 1.09, 1.72, 3.66; N2-C3 1.39, 1.45, 3.37; C3-H11 2.76, 1.26, 1.08


C[C@@]12CCO[C@@H](CC1)O2 → CC1(CCO)CC=CO1

21
reactant, positions in Å
C -0.6 -1.1 1.8
C -0.3 -0.4 0.5
C 1.1 -0.7 0.0
C 1.9 0.6 -0.2
O 1.2 1.5 -1.0
C -0.2 1.6 -0.5
C -1.1 0.7 -1.4
C -1.3 -0.6 -0.6
O -0.3 1.0 0.7
H -0.6 -2.2 1.7
H 0.1 -0.8 2.6
H -1.6 -0.8 2.2
H 1.1 -1.3 -0.9
H 1.7 -1.4 0.7
H 2.9 0.4 -0.7
H 2.2 1.0 0.8
H -0.4 2.6 -0.5
H -0.5 0.5 -2.4
H -2.0 1.2 -1.7
H -2.3 -0.6 -0.2
H -1.2 -1.5 -1.1

21
transition state, 62.0 kcal/mol above the reactant
C 2.2 0.3 0.3
C 0.7 0.2 0.0
C -0.1 0.1 1.3
C -1.1 -1.1 1.4
O -2.0 -1.1 0.3
C -0.6 -0.9 -1.4
C -1.1 0.4 -1.5
C 0.1 1.2 -0.9
O 0.5 -1.1 -0.7
H 2.4 1.3 0.8
H 2.7 0.4 -0.7
H 2.5 -0.5 0.9
H -0.6 1.0 1.5
H 0.6 -0.0 2.2
H -1.7 -1.0 2.3
H -0.6 -2.0 1.4
H -1.0 -1.8 -1.9
H -1.9 0.0 -0.5
H -1.6 0.7 -2.4
H 0.8 1.5 -1.7
H -0.2 2.1 -0.4

21
product, 10.4 kcal/mol relative to the reactant
C 2.1 0.6 0.2
C 0.7 0.1 0.0
C 0.0 -0.0 1.4
C -1.3 -0.8 1.4
O -2.4 -0.1 0.8
C -0.2 -1.1 -1.6
C -0.7 0.1 -1.9
C -0.1 1.1 -0.9
O 0.7 -1.2 -0.6
H 2.2 1.5 0.7
H 2.6 0.7 -0.8
H 2.7 -0.2 0.8
H -0.1 0.9 1.9
H 0.7 -0.6 2.0
H -1.6 -0.9 2.5
H -1.2 -1.8 1.0
H -0.3 -2.1 -2.1
H -2.3 -0.2 -0.1
H -1.4 0.3 -2.7
H 0.6 1.8 -1.4
H -0.8 1.6 -0.4

Bond lengths, start to saddle to product (Å; atoms in order): O5-C6 1.42, 2.12, 3.43; C7-H18 1.09, 1.32, 2.34; O5-H18 2.46, 1.34, 0.96